Lowest calculated barriers found (gas phase, electronic energies; reactants and products apart)

# CC(=C(N)N)[C@@]1(C)C[C@H]1C

| product | barrier (kcal/mol) | reaction energy (kcal/mol) |
|---|---|---|
| CCC/C(C)=C(\C)C(=N)N | 47.8 ± 0.7 | -13.8 ± 0.7 |
| C=CC/C(C)=C(/C)C(N)N | 50.3 ± 0.7 | +7.8 ± 0.7 |
| CCC1(C)[CH-][NH2+]C(N)=C1C | 75.3 ± 0.7 | +50.1 ± 0.7 |
| C=CC(C)(C)C(C)=C(N)N | 81.9 ± 0.7 | +1.6 ± 0.7 |

# C/N=C(\[O-])CC#N

| product | barrier (kcal/mol) | reaction energy (kcal/mol) |
|---|---|---|
| C=N[C-](O)CC#N | 49.0 ± 0.5 | +46.6 ± 0.5 |

# CCC1=C[C@@H]([C@H](C)F)O1

| product | barrier (kcal/mol) | reaction energy (kcal/mol) |
|---|---|---|
| CCC(=O)/C=C/C(C)F | 26.9 ± 0.6 | -25.2 ± 0.6 |
| C=CF.CCC1C=CO1 | 68.9 ± 0.6 | +33.1 ± 0.6 |
| C#CCC.CC(F)C=O | 73.0 ± 0.6 | +20.8 ± 0.6 |
| CCC1=C[C@H](C)[C@@H](F)O1 | 76.2 ± 0.6 | -29.5 ± 0.6 |

# C=CN(C)C.FC(F)CS

| product | barrier (kcal/mol) | reaction energy (kcal/mol) |
|---|---|---|
| C=CSCC(F)F.CNC | 46.8 ± 0.7 | +5.1 ± 0.7 |
| CN(C)CCSCC(F)F | 61.0 ± 0.7 | -16.0 ± 0.7 |
| CN(C)CCC(S)C(F)F | 86.7 ± 0.7 | -18.9 ± 0.7 |

# C=[N+](C)[O-].FCCS

| product | barrier (kcal/mol) | reaction energy (kcal/mol) |
|---|---|---|
| CN(O)CSCCF | 14.6 ± 0.6 | -18.1 ± 0.6 |
| C=NC.O=[SH]CCF | 50.4 ± 0.6 | -8.9 ± 0.6 |

# CS(=O)(=O)CN=[N+]=[N-].c1ccncc1

| product | barrier (kcal/mol) | reaction energy (kcal/mol) |
|---|---|---|
| CS(=O)(=O)CN1N=N[C@@H]2C=NC=C[C@@H]21 | 37.6 ± 1.0 | +5.9 ± 1.0 |

# CNN[C@@H](O)[C@H](C)OC

| product | barrier (kcal/mol) | reaction energy (kcal/mol) |
|---|---|---|
| CNN.COC(C)C=O | 39.3 ± 0.6 | +17.4 ± 0.6 |
| CN/N=C\C(C)OC.O | 54.3 ± 0.7 | +6.8 ± 0.6 |
| CN/N=C/C(C)OC.O | 58.6 ± 0.6 | +6.5 ± 0.6 |
| C=N.CO[C@@H](C)[C@@H](N)O | 69.8 ± 0.6 | -5.1 ± 0.6 |
| C/C=C(\O)NNC.CO | 77.8 ± 0.6 | +12.6 ± 0.6 |
| CCOC.CN/N=C\O | 96.3 ± 0.6 | +9.8 ± 0.6 |

# O.O.[N-]=[N+]=NCc1cccs1

| product | barrier (kcal/mol) | reaction energy (kcal/mol) |
|---|---|---|
| C1=CC2N=NNC=C2S1.O.O | 51.5 ± 0.8 | +11.3 ± 0.8 |